Computed reactions, easiest found (electronic energies, gas phase; relative to separate molecules; closed-shell steps only)

Start: C=C/C=C/C(=C)C.C=CO

| product | barrier (kcal/mol) | reaction energy (kcal/mol) | kind |
|---|---|---|---|
| C=CCC(CC=O)C(=C)C | 33.0 ± 0.5 | -22.0 ± 0.4 | addition |

Start: C=C/C=C/c1ccc(F)cc1.O

| product | barrier (kcal/mol) | reaction energy (kcal/mol) | kind |
|---|---|---|---|
| C/C=C\C(O)c1ccc(F)cc1 | 55.9 ± 0.8 | -5.7 ± 0.8 | addition |
| OC/C=C\Cc1ccc(F)cc1 | 58.6 ± 0.8 | -2.6 ± 0.8 | addition |
| OCC/C=C/c1ccc(F)cc1 | 60.2 ± 0.8 | -6.9 ± 0.8 | addition |
| C=CC(O)/C=C1/C=CC(F)=CC1 | 73.5 ± 0.8 | 24.6 ± 0.8 | addition |